Calculated reaction path (gas phase, electronic energies; machine-learned potential, ±0.7 kcal/mol)

C=C=C(C)C(=C=NC)CC → C#C/C(C)=C(\C=N/C)CC ([1,5] hydrogen shift)

23
reactant, positions in Å
C 0.2 -1.1 -3.0
C 0.5 -0.9 -1.8
C 0.8 -0.8 -0.5
C 1.8 -1.6 0.2
C -0.0 0.2 0.3
C -1.3 0.4 0.1
N -2.5 0.6 -0.2
C -3.6 -0.1 0.4
C 0.6 0.9 1.5
C 1.7 1.9 0.9
H -0.5 -1.8 -3.4
H 0.7 -0.5 -3.8
H 2.6 -0.9 0.6
H 1.4 -2.1 1.0
H 2.3 -2.3 -0.5
H -3.3 -0.9 1.0
H -4.2 -0.5 -0.5
H -4.2 0.6 0.9
H -0.1 1.4 2.1
H 1.1 0.2 2.1
H 1.2 2.7 0.3
H 2.2 2.4 1.8
H 2.4 1.4 0.3

23
transition state, 43.7 kcal/mol above the reactant
C -0.3 -1.2 -2.5
C 0.4 -1.8 -1.6
C 0.8 -1.3 -0.4
C 2.1 -1.8 0.3
C 0.0 -0.3 0.1
C -0.9 0.3 -0.8
N -2.1 0.8 -0.9
C -3.0 0.6 0.2
C 0.4 0.6 1.2
C 1.3 1.8 0.9
H -1.0 -1.5 -3.3
H -0.3 -0.0 -2.2
H 2.6 -0.9 0.7
H 1.8 -2.5 1.1
H 2.7 -2.3 -0.4
H -2.6 -0.0 1.0
H -3.9 0.2 -0.2
H -3.2 1.6 0.6
H -0.5 1.0 1.7
H 0.9 -0.0 2.0
H 0.8 2.4 0.1
H 1.6 2.4 1.7
H 2.2 1.4 0.4

23
product, -4.2 kcal/mol relative to the reactant
C -0.3 -2.2 -2.7
C 0.1 -1.7 -1.7
C 0.6 -1.1 -0.5
C 1.7 -1.8 0.2
C 0.0 0.1 -0.1
C -1.0 0.7 -1.0
N -2.3 1.0 -0.6
C -2.8 0.5 0.6
C 0.5 0.8 1.1
C 1.6 1.8 0.8
H -0.6 -2.7 -3.6
H -0.7 1.0 -1.9
H 2.0 -1.3 1.1
H 1.4 -2.8 0.5
H 2.5 -1.9 -0.5
H -2.1 -0.2 1.2
H -3.7 -0.0 0.5
H -3.0 1.4 1.3
H -0.4 1.4 1.5
H 0.8 0.2 1.9
H 1.3 2.5 -0.0
H 1.9 2.4 1.7
H 2.5 1.3 0.4

Bond lengths, start to saddle to product (Å; atoms in order): C1–H12 1.08, 1.27, 3.40; C6–H12 4.46, 1.49, 1.09